Easiest reactions found, calculated (gas phase, electronic energies; products apart, ions in contact; closed-shell steps only)

Reactions of OCCC1=CCCC1B(O)O
  OBO.OCCC1=CCC=C1   barrier 66.3 ± 0.8 kcal/mol, ΔE +28.3 ± 0.8 kcal/mol
  C=O.CC1=CCCC1B(O)O   barrier 93.1 ± 0.8 kcal/mol, ΔE +17.0 ± 0.8 kcal/mol

---

Reactions of [O-]/[O+]=C\Oc1ccccc1
  O=COOc1ccccc1   barrier 14.1 ± 0.4 kcal/mol, ΔE -45.1 ± 0.4 kcal/mol
  O=COC1=CC=C[C@@H]2O[C@H]12   barrier 29.1 ± 0.4 kcal/mol, ΔE -62.3 ± 0.4 kcal/mol
  O=COC1=C[C@@H]2O[C@@H]2C=C1   barrier 40.9 ± 2.0 kcal/mol, ΔE -62.1 ± 0.4 kcal/mol

---

Reactions of CC(C)/C=C1/COC=N1
  CC(C)C1C/C1=N\C=O   barrier 49.4 ± 0.6 kcal/mol, ΔE +25.6 ± 0.6 kcal/mol
  CC(C)/C=C1/CN1C=O   barrier 62.4 ± 0.6 kcal/mol, ΔE +29.2 ± 0.6 kcal/mol
  CC(C)/C=C1/CO[C]N1   barrier 74.0 ± 0.6 kcal/mol, ΔE +27.8 ± 0.7 kcal/mol
  CC(C)=CC1=NCOC1   barrier 89.0 ± 0.7 kcal/mol, ΔE +5.5 ± 0.6 kcal/mol
  C[C@@H]1C[C@@H]1C1=NCOC1   barrier 100.4 ± 2.1 kcal/mol, ΔE +14.4 ± 0.6 kcal/mol

---

Reactions of N=COC1=CCCC1
  C#N.O=C1CCCC1   barrier 35.0 ± 0.6 kcal/mol, ΔE -3.7 ± 0.6 kcal/mol
  N=CC1CCCC1=O   barrier 63.1 ± 0.6 kcal/mol, ΔE -13.4 ± 0.6 kcal/mol
  C1=CCCC=1.NC=O   barrier 78.9 ± 0.6 kcal/mol, ΔE +69.7 ± 0.6 kcal/mol

---

Reactions of C=CC/C=C1/CO1
  C=CCC1CC1=O   barrier 30.7 ± 2.0 kcal/mol, ΔE -10.4 ± 0.3 kcal/mol
  C1[C@@H]2C[C@]3(CO3)[C@H]12   barrier 60.2 ± 0.4 kcal/mol, ΔE +3.0 ± 0.3 kcal/mol
  C#C.C=CC1CO1   barrier 72.0 ± 0.3 kcal/mol, ΔE +31.5 ± 0.3 kcal/mol
  C1[C@@H]2C[C@@]3(CO3)[C@H]12   barrier 72.3 ± 2.0 kcal/mol, ΔE +1.7 ± 0.3 kcal/mol

---

Reactions of N=NC(=S)C1=NC(Cl)CC1
  N#N.S=C=C1CCC(Cl)N1   barrier 19.0 ± 0.8 kcal/mol, ΔE -42.7 ± 0.7 kcal/mol
  N#N.S[C]C1=NC(Cl)CC1   barrier 20.0 ± 0.7 kcal/mol, ΔE -8.9 ± 0.7 kcal/mol
  Cl.N=NC(=S)C1=CCC=N1   barrier 43.6 ± 0.7 kcal/mol, ΔE +15.5 ± 0.7 kcal/mol
  [NH2+]=NC(=S)C1=CCC(Cl)[N-]1   barrier 50.3 ± 2.1 kcal/mol, ΔE +23.9 ± 2.1 kcal/mol
  N=N/C(SCl)=C1/CCC=N1   barrier 52.1 ± 0.7 kcal/mol, ΔE +4.9 ± 0.7 kcal/mol
  N/N=C(/[S-])C1=[N+]=C(Cl)CC1   barrier 64.0 ± 2.1 kcal/mol, ΔE +15.8 ± 2.2 kcal/mol

---

Reactions of CO[SiH](C)/C(Cl)=C(/C)CCO
  C=C(C)[C@@H](Cl)[Si@@H](C)OC.C=O   barrier 43.2 ± 0.8 kcal/mol, ΔE +23.3 ± 0.8 kcal/mol
  C=C(C)[C@@H](Cl)[Si@H](C)OC.C=O   barrier 43.5 ± 0.8 kcal/mol, ΔE +22.8 ± 0.8 kcal/mol
  CO[Si@@H](C)[C@@H](Cl)[C@@]1(C)CCO1   barrier 66.7 ± 0.8 kcal/mol, ΔE +9.2 ± 0.8 kcal/mol
  C=C/C(C)=C(/Cl)[SiH](C)OC.O   barrier 70.5 ± 0.8 kcal/mol, ΔE +9.4 ± 0.8 kcal/mol
  C=O.CO[SiH](C)C(Cl)=C(C)C   barrier 92.3 ± 0.8 kcal/mol, ΔE +20.6 ± 0.8 kcal/mol

---

Reactions of CCONC(Cl)NC
  CCON/C=[NH+]/C.[Cl-]   barrier 14.2 ± 0.6 kcal/mol, ΔE -5.0 ± 0.6 kcal/mol
  CCOC(NC)NCl   barrier 38.2 ± 0.6 kcal/mol, ΔE -7.0 ± 0.6 kcal/mol
  CCO.CNC(=N)Cl   barrier 64.9 ± 0.6 kcal/mol, ΔE -29.5 ± 0.6 kcal/mol
  C=C.CNC(Cl)NO   barrier 68.5 ± 0.6 kcal/mol, ΔE +19.9 ± 0.6 kcal/mol

---

Reactions of CO[C@@H](O)[C@H](N)C(C)=N
  CC(=N)C(N)C=O.CO   barrier 50.5 ± 0.6 kcal/mol, ΔE +18.7 ± 0.6 kcal/mol
  CO/C=C(/N)C(C)=N.O   barrier 76.5 ± 0.6 kcal/mol, ΔE +19.3 ± 0.6 kcal/mol
  CC#N.COC(O)CN   barrier 103.8 ± 0.7 kcal/mol, ΔE +7.5 ± 0.6 kcal/mol

---

Reactions of CSN(C)NC(C)ON
  C/N=N/C(C)ON.CS   barrier 44.9 ± 2.1 kcal/mol, ΔE +7.5 ± 0.6 kcal/mol
  C/C=N/N(C)SC.NO   barrier 54.0 ± 0.6 kcal/mol, ΔE +13.9 ± 0.6 kcal/mol
  C=NSC.CC(N)ON   barrier 74.8 ± 0.6 kcal/mol, ΔE -8.8 ± 0.6 kcal/mol

---

Reactions of CC1(O)CNOC(=O)O1
  CC(=O)CNOC(=O)O   barrier 38.6 ± 0.6 kcal/mol, ΔE -2.7 ± 0.6 kcal/mol
  C=C(O)CNOC(=O)O   barrier 57.2 ± 0.6 kcal/mol, ΔE +8.1 ± 0.6 kcal/mol
  CC(O)(C=N)OC(=O)O   barrier 62.3 ± 0.7 kcal/mol, ΔE -35.1 ± 0.6 kcal/mol

---

Reactions of NC1C=CCC1
  C1=CCC=C1.N   barrier 57.5 ± 0.4 kcal/mol, ΔE +10.4 ± 0.4 kcal/mol
  NC1=CC=CC1.[H][H]   barrier 59.6 ± 0.4 kcal/mol, ΔE +26.5 ± 0.4 kcal/mol
  N[C@@]12CC[C@@H]1C2   barrier 73.8 ± 2.1 kcal/mol, ΔE +26.8 ± 0.4 kcal/mol
  C1C[C@@H]2N[C@@H]2C1   barrier 77.9 ± 0.4 kcal/mol, ΔE +9.0 ± 0.4 kcal/mol
  CC/C=C\C=N   barrier 98.0 ± 0.4 kcal/mol, ΔE +9.2 ± 0.4 kcal/mol
  C=CCCC=N   barrier 99.0 ± 0.4 kcal/mol, ΔE +12.6 ± 0.4 kcal/mol